Loss of hydrogen chloride, calculated (gas phase, no zero-point energy; products apart; closed-shell steps only; from a machine-learned potential)

(barrier, reaction energy; kJ/mol)
CCC[C@](N)(Cl)O[C@H](C)SC>>CCCC(=N)OC(C)SC.Cl  45 ± 3  25 ± 3
NO[C@]1(Cl)C[C@@H](N)CO1>>Cl.NOC1=CC(N)CO1  112 ± 3  95 ± 3
C=C(OC)C(=C)SC(N)Cl>>C=C(OC)C(=C)SC=N.Cl  116 ± 3  53 ± 3
CC(O)Cl>>C=CO.Cl  192 ± 1  87 ± 1
CC#CCC(O)CCl>>CC#CCC(C)=O.Cl  247 ± 2  20 ± 2
N#Cc1ccc(C(O)CCl)cc1>>C=C(O)c1ccc(C#N)cc1.Cl  285 ± 4  55 ± 4